Easiest reactions found, calculated (gas phase, no zero-point energy; ±0.014 eV)

reactant: CC1=CC(=O)OC1C
product: CC(=O)C(C)C=C=O
barrier: 2.33 eV
reaction energy: 1.08 eV

reactant: CC1=CC(=O)OC1C
product: CC(C)(C=O)C=C=O
barrier: 2.74 eV
reaction energy: 1.29 eV

reactant: CC1=CC(=O)OC1C
product: C=C/C(C)=C\C(=O)O
barrier: 3.15 eV
reaction energy: 0.50 eV

reactant: CC1=CC(=O)OC1C
product: C/C(O)=C(\C)C=C=O
barrier: 3.37 eV
reaction energy: 1.42 eV

reactant: CC1=CC(=O)OC1C
product: CC1=C=C(O)OC1C
barrier: 3.51 eV
reaction energy: 2.62 eV

reactant: CC1=CC(=O)OC1C
product: C=C(C=C=O)C(C)O
barrier: 4.67 eV
reaction energy: 1.60 eV